Loss of hydrogen bromide: 12 computed examples (gas phase, no zero-point energy; products apart; closed-shell steps only)

(reaction energy, barrier; kcal/mol)
CN(CBr)C(C)(O)Cl>>Br.CC(=O)N(C)CCl  -1.6 ± 0.6  24.3 ± 0.6
CC(=N)Br>>Br.CC#N  4.5 ± 0.4  36.1 ± 0.3
CC(=O)CC(=N)Br>>Br.CC(=O)C=C=N  24.7 ± 0.5  39.3 ± 0.5
CC(=N)Br>>Br.C=C=N  32.4 ± 0.3  42.7 ± 0.3
C/N=N/C(O)Br>>Br.C=N/N=C\O  4.7 ± 0.5  45.5 ± 2.0
CC(C)(Br)C1CCC1>>Br.CC(C)=C1CCC1  22.7 ± 0.6  46.6 ± 0.6
NO[C@H](N)[C@@H](O)Br>>Br.NO/C(N)=C/O  23.7 ± 0.5  53.6 ± 0.5
N=C(Br)CO>>Br.N=C1CO1  37.7 ± 0.4  56.5 ± 0.5
N=C(Br)CO>>Br.N=CC=O  17.1 ± 0.4  63.5 ± 0.4
C=CC/C(Br)=C(/C)O>>Br.C=CC=C=C(C)O  29.3 ± 0.6  70.0 ± 0.6
N=CCBr>>Br.C=C=N  23.9 ± 0.3  74.8 ± 2.0
N=CCBr>>Br.C1=NC1  44.1 ± 0.3  83.3 ± 0.3